Lowest calculated barriers found (gas phase, no zero-point energy; reactants and products apart; closed-shell steps only)

product, barrier, reaction energy (kJ/mol)

From CC1NCCC(=N)O1
C/C=N/CCC(N)=O	142 ± 2	-34 ± 2
CC(O)NCCC#N	258 ± 2	12 ± 2
CC1[NH2+]CC=C([NH-])O1	291 ± 2	240 ± 2
CC1NCC=C(N)O1	309 ± 2	26 ± 2
CC(=O)NCCC=N	316 ± 2	-30 ± 2
C=COC(=N)CCN	333 ± 2	84 ± 2
CC(O)NCC=C=N	364 ± 2	130 ± 2


From CCO[C@H](C(C)C)[C@@H](C)Cl
C=C.CC(C)[C@@H](O)[C@@H](C)Cl	288 ± 3	77 ± 3
CCC.CCO/C=C(/C)Cl	493 ± 3	99 ± 3


From CO[C@H]1O[C@@H](C)CCC1(C)C
C=CCCC(C)(C)C(O)OC	301 ± 2	71 ± 2
C/C=C/CC(C)(C)C(O)OC	332 ± 2	58 ± 2
C=C(C)[C@@H](OC)O[C@@H](C)CC	480 ± 2	100 ± 2


From CC1=C(CCl)OC1
C=C(C)C(=O)CCl	120 ± 2	-110 ± 2
C=C1COC1=C.Cl	198 ± 2	55 ± 2
C=C1OC=C1C.Cl	237 ± 2	74 ± 2
CC(=C=CCl)CO	340 ± 2	8 ± 2


From CC#CC(C)N=C=N
CC=C=C(C)NC#N	143 ± 2	-18 ± 2
C/C=C1\C(C)N1C#N	195 ± 2	24 ± 2
C=CC#CC.N#CN	196 ± 2	55 ± 2
C#CC.C/C=N\C#N	251 ± 2	69 ± 2
CC=C=C(C)N=C=N	279 ± 9	-2 ± 2
C=CC#CC.N=C=N	283 ± 2	69 ± 2
CC1=CC(C)=NC1=N	303 ± 2	-158 ± 2
CC#CC(C)NC#N	334 ± 3	-16 ± 2


From CO/C=N/[SiH](Cl)OC
CO[SiH](Cl)N(C)C=O	229 ± 3	-60 ± 2
C=O.CO/C=N/[SiH2]Cl	353 ± 2	229 ± 2
C.CO[SiH](Cl)N=C=O	369 ± 3	-91 ± 2
C=O.[CH]N[SiH](Cl)OC	391 ± 2	287 ± 2


From C/C=C(\O)CS.O=NCC1CC1
CC(ONCC1CC1)/C(O)=C/S	99 ± 4	-84 ± 4
C[C@H](O/N=C/C1CC1)[C@H](O)CS	149 ± 4	-130 ± 4


From C/N=C(\Br)NO.SC1NC=CO1
C=N[C@](Br)(NO)[C@H]1CO[C@@H](S)N1	151 ± 4	-65 ± 4